Isomers, calculated energies in kJ/mol (gas phase, electronic energies; best shapes found)

isomer,energy
C/C=C/B(O)CF,0
C/C=C/B(F)CO,2 ± 2
CCC1OB1CF,141 ± 2

isomer,energy
C1C[C@H]2OC[C@@H](O1)O2,0
C=CCOCC(=O)O,0
C1OC[C@H]2OC[C@@H]1O2,29 ± 1
CO/C=C\COC=O,40 ± 1
C=C(O)OCCC=O,42 ± 1
OC1COC=CCO1,55 ± 1
C=CC(O)OCC=O,70 ± 1
C=C(O)OC/C=C\O,77 ± 1
O=CCO/C=C\CO,103 ± 1
O/C=C/O/C=C\CO,139 ± 1

isomer,energy
C[N+]1=NCSC[N-]1,0
C/N=[N+]1\CSC[N-]1,48 ± 2
CN1N2CSCN12,89 ± 2

isomer,energy
F[C@H]1CC[C@@H]2S[C@H]12,0
FC1CCC=C1S,13 ± 2
FC1CCCC1=S,20 ± 2
C=C/C(S)=C(\C)F,74 ± 2
C=CC(S)C(=C)F,105 ± 2

isomer,energy
C/C(S)=C\C=C=N,0
C=C(S)C1CC1=N,67 ± 2
CC(=S)C1C=C1N,84 ± 2
C/C([S-])=C\C=C=[NH2+],88 ± 2
C[C@H]1S[C@@]12C=C2N,110 ± 2
C=C(S)C1C=C1N,114 ± 2

isomer,energy
CC(C=S)CON,0
NOCCCC=S,3 ± 2
NOC[C@H]1C[C@@H]1S,32 ± 2

isomer,energy
CC1C(=N)CCN1O,0
CCC(=N)C(C)N=O,75 ± 2
CCC(=N)CCN=O,77 ± 2

isomer,energy
C[C@H]1C=N[C@@H](C)N(O)C1=O,0
C[C@H]1C=N[C@@H](C)NOC1=O,34 ± 3
C[C@H]1C=N[C@@H](C)[N+]([O-])=C1O,41 ± 3
CC1=C(O)N(O)C(C)N=C1,70 ± 3
CC(/N=C\C(C)C=O)=N\O,93 ± 3
C[C-]1N=CC(C)C(O)=[N+]1O,194 ± 3

isomer,energy
C/N=C/C(O)ON,0
NO[C@H](O)[C@H]1CN1,48 ± 2
[CH2-]/[NH+]=C/C(O)ON,130 ± 2
[CH2-]/[NH+]=C\C(O)ON,144 ± 2
NO[C-](O)C1C[NH2+]1,342 ± 2

isomer,energy
N=C1C=CC(F)(F)O1,0
N#C/C=C\C(O)(F)F,22 ± 2
N=C1OC(F)=CC1F,86 ± 2
N=C=CC(F)C(=O)F,97 ± 2
C=CC(F)(F)OC#N,118 ± 2
FC1(F)C=CC=NO1,164 ± 2
O=C1NC1C=C(F)F,191 ± 2
NC1=C=CC(F)(F)O1,200 ± 2